Computed activation energies (gas phase, no zero-point energy; relative to separate molecules; ±0.6 kcal/mol)

Reactant: Br.C[Si](C)(C)/C=C\O
Product: C[Si](C)(C)CC(O)Br
Barrier: 17.6 kcal/mol